Calculated relative energies of isomers, kcal/mol (gas phase, electronic energies; best shapes found; from a machine-learned potential)

C/N=C/C1SN1CF  0.0
C/N=C/C(F)N1CS1  2.1 ± 0.6
C/N=C/C1SCN1F  31.2 ± 0.6
C/N=C/C=[N+](\F)C[S-]  62.0 ± 0.6
C/N=C/C=[N+](/F)C[S-]  63.9 ± 2.1

C=CC1CSCN1  0.0
C=N[C@H]1CS[C@H]1C  10.2 ± 0.5
C=CC(CS)N=C  14.1 ± 0.5
SC[C@H]1[C@@H]2CCN12  29.8 ± 0.5

CC#CC[SiH2]Br  0.0
C=C=C(C)[SiH2]Br  0.6 ± 0.4
CC1=CC1[SiH2]Br  22.1 ± 0.4
C/C(Br)=C1\C[SiH2]1  40.2 ± 0.4

CC1(C)CNCC=C1Br  0.0
CCC1(C)NCC=C1Br  2.8 ± 0.6
C=NCCC(Br)=C(C)C  15.4 ± 0.6
C=NCC(C)(C)C(=C)Br  17.4 ± 0.6
C=NC/C=C(/Br)C(C)C  19.7 ± 0.6